Addition, calculated barrier and reaction energy (gas phase, electronic energies; relative to separate molecules; closed-shell steps only; machine-learned potential, ±0.04 eV)

(barrier, reaction energy; eV)
C/C=C(/O)PC.C=C=NC(N)S>>C/P=C(\O)[C@H](C)/C(C)=N\[C@H](N)S  1.28  -1.56
C=C1CCC1=S.O=C(O)C#CCl>>CC1(OC(=O)C#CCl)CCC1=S  1.95  -0.74
CC(N)[SiH3].Fn1sccc1=S>>C[C@H](N)[SiH2][C@H]1C=C(S)N(F)S1  2.14  -1.07
C1=CCPC1.CCC(Cl)C=O>>CC[C@H](Cl)[C@@H](O)[C@@H]1C=CPC1  1.45  -0.70
C=CC(=C)C#N.CCNCCS>>C=CC(=C=N)CCCNCCS  3.92  0.19
C/C=C/C(C)F.N#C[C@H]1S[C@H]1F>>C/C(F)=C/[C@@H](C)/N=C/[C@H]1S[C@H]1F  1.87  -0.41
C/N=C/OC=S.C=CCN(C)F>>C=N[C@H](OC=S)[C@@H](C)CN(C)F  1.52  -1.12
NCC(=S)OCl.NCCCCF>>NCC(OCl)SNCCCCF  2.09  -0.21
C=C(F)ONC.CC(O)N(C)N>>CNO[C@](C)(F)NN(C)[C@@H](C)O  1.99  -1.39
C#CC1CC=N1.CC(Cl)C#CN>>C#C[C@H]1CCN1C(=C=N)[C@@H](C)Cl  1.12  -1.29
C#CC1CC=N1.CC(Cl)C#CN>>C[C@H](Cl)C(=C=N)/C=C/[C@H]1CC=N1  1.06  -2.43
CC1N=CCS1.N=C(O)CO>>CC1=N[C@H](N[C@@H](O)CO)CS1  1.76  -0.64
C=C1CC(=N)S1.N#CC1=CC1F>>N#C[C@]1(CC2=CC(=N)S2)C[C@@H]1F  1.08  -1.68
C=C1CCC1P.Cc1nsc(F)c1C>>CC1=NS[C@H](F)[C@@]1(C)CC1=C(P)CC1  1.89  -0.52
C=C(S)C(C)O.NC/N=C(/S)Cl>>C[C@H](O)[C@@](C)(S)NC/N=C(/S)Cl  2.45  -0.82